Easiest computed reactions found for C=C=Cc1ccncc1, by partner (gas phase, no zero-point energy; relative to separate molecules)

furan: C=C1[C@@H]2C=C[C@@H](O2)[C@@H]1c1ccncc1, barrier 78 ± 4 kJ/mol, ΔE -87 ± 4 kJ/mol
imidazole: C=C(C=C1C=C[N-]C=C1)n1cc[nH+]c1, barrier 80 ± 4 kJ/mol, ΔE 43 ± 4 kJ/mol
hydrogen bromide: C=C/C=C1/C=CN=CC1Br, barrier 95 ± 9 kJ/mol, ΔE -20 ± 3 kJ/mol
ammonia: C=C([NH3+])C=C1C=C[N-]C=C1, barrier 109 ± 3 kJ/mol, ΔE 91 ± 3 kJ/mol
pyridine: C=C1[C@@H]2C=C[C@@H](N=C2)[C@H]1c1ccncc1, barrier 118 ± 5 kJ/mol, ΔE -56 ± 4 kJ/mol
pyrrole: C=C(C=C1C=C[N-]C=C1)C1C=CC=[NH+]1, barrier 119 ± 4 kJ/mol, ΔE 113 ± 9 kJ/mol
hydrogen chloride: C=CC(Cl)c1ccncc1, barrier 161 ± 9 kJ/mol, ΔE -101 ± 3 kJ/mol
hydrogen sulfide: C/C(S)=C/c1ccncc1, barrier 210 ± 3 kJ/mol, ΔE -143 ± 3 kJ/mol